Calculated barriers (electronic energies, gas phase; relative to separate molecules; closed-shell steps only)

C/N=C(/CO)CS

| product | barrier (kcal/mol) | kind |
|---|---|---|
| CNC1(CO)CS1 | 54.6 ± 0.5 |  |
| C=NC(=C)CO.S | 60.5 ± 0.5 | loss of hydrogen sulfide |
| CN/C(=C/O)CS | 71.8 ± 0.5 | [1,3] hydrogen shift |
| C=NC(=C)CS.O | 90.2 ± 0.5 | loss of water |


C[C@@H]1S[C@]1(N)F.NC#CC=S

| product | barrier (kcal/mol) | kind |
|---|---|---|
| C[C@@H]1SC=C=C(N)S[C@]1(N)F | 32.9 ± 2.2 |  |
| C[C@H](NC#CC=S)[C@@](N)(F)S | 41.3 ± 0.8 |  |
| NC(=C=CS)C[C@@H]1S[C@]1(N)F | 54.1 ± 0.8 | addition |


CC(=O)C1=CS1.CC(O)(Cl)C=O

| product | barrier (kcal/mol) | kind |
|---|---|---|
| CC(=O)C1[CH-][S+]1Cl.CC(=O)C=O | 24.6 ± 0.8 |  |


C/C=C1\COC=C=C1S

| product | barrier (kcal/mol) | kind |
|---|---|---|
| C/C=C1\COC=CC1=S | 18.1 ± 0.7 | [1,3] hydrogen shift |
| C#CC(=S)/C(=C/C)CO | 47.9 ± 0.7 |  |
| C=CC12COCC1=C2S | 50.2 ± 0.6 |  |
| C#CC(S)/C(C=O)=C/C | 56.7 ± 0.6 |  |


O=NOC[N+](=O)[O-]

| product | barrier (kcal/mol) | kind |
|---|---|---|
| C=O.O=NON=O | 28.5 ± 0.5 | loss of formaldehyde |
| N=O.O=C[N+](=O)[O-] | 39.1 ± 0.5 |  |
| O=NO/C=[N+](\[O-])O | 64.5 ± 0.5 | [1,3] hydrogen shift |


O=NOCCl

| product | barrier (kcal/mol) | kind |
|---|---|---|
| C=O.O=NCl | 24.2 ± 0.4 | loss of formaldehyde |
| N=O.O=CCl | 37.3 ± 0.3 |  |


N#CCC12CONP1O2

| product | barrier (kcal/mol) | kind |
|---|---|---|
| N#CCC1=[O+][P-]NOC1 | 49.8 ± 2.1 | ring opening |
| N#CC/C=C/ONP=O | 50.9 ± 0.6 |  |
| C=C(CC#N)O/P=[NH+]/[O-] | 51.4 ± 2.1 |  |
| C=C=NP1NOCC1=O | 52.3 ± 0.6 |  |
| N#C/C=C1/CONP1O | 56.5 ± 0.7 |  |
| N#CCC1(O)CON=P1 | 58.6 ± 0.6 |  |
| N#CCC1=CO[NH2+]P1[O-] | 77.8 ± 0.6 |  |


CC[SiH]1C=C(O)C(=O)N[SiH2]1

| product | barrier (kcal/mol) | kind |
|---|---|---|
| CC[SiH](C=C=O)[SiH2]N[C]O | 49.2 ± 0.7 |  |
| CC[Si@@]12C[C@]1(O)C(=O)N[SiH2]2 | 62.5 ± 2.1 |  |
| CC[SiH]1CC(=O)C(=O)N[SiH2]1 | 67.1 ± 0.7 | [1,3] hydrogen shift |
| CC[SiH](/C=C(/O)C=O)[SiH]=N | 87.0 ± 0.7 |  |